Calculated reactions, lowest barriers found (gas phase, electronic energies; relative to separate molecules; machine-learned potential)

reaction, barrier, reaction energy (eV)
C1=CCC=C1.O=C(O)CS>>O=C(O)CSC1C=CCC1  1.23 ± 0.03  -0.89 ± 0.03
C1=CCC=C1.O=C(O)CS>>O=C(CS)OC1C=CCC1  1.31 ± 0.03  -0.54 ± 0.03
C1=CCC=C1.O=C(O)CS>>O[C@@]1(CS)O[C@@H]2C=C[C@H]1C2  1.41 ± 0.03  +0.15 ± 0.03
C1=CCC=C1.O=C(O)CS>>O=C(CS)OC1CC=CC1  1.53 ± 0.03  -0.57 ± 0.03
C1=CCC=C1.O=C(O)CS>>O=C(O)CSC1CC=CC1  2.25 ± 0.03  -0.86 ± 0.03
C1=CCC=C1.CC(=O)NCC(=O)O>>CC(=O)NC[C@@]1(O)O[C@H]2C=C[C@@H]1C2  1.32 ± 0.04  +0.17 ± 0.04
C1=CCC=C1.CC(=O)NCC(=O)O>>CC(=O)NCC(=O)OC1C=CCC1  1.34 ± 0.04  -0.54 ± 0.04
C1=CCC=C1.CC(=O)NCC(=O)O>>O=C(O)CNC(=O)CC1C=CCC1  2.36 ± 0.04  -0.80 ± 0.04
C1=CCC=C1.COCCC(=O)O>>COCC[C@@]1(O)O[C@H]2C=C[C@@H]1C2  1.58 ± 0.02  +0.31 ± 0.02
C1=CCC=C1.COCCC(=O)O>>COCCC(O)(O)C1C=CC=C1  1.72 ± 0.02  +0.05 ± 0.02
C1=CCC=C1.COCCC(=O)O>>COC[C@@H](C(=O)O)[C@@H]1C=CCC1  2.19 ± 0.02  -0.80 ± 0.02
C1=CCC=C1.COCCC(=O)O>>COCCC(=O)[C@@H]1CC=C[C@@H]1O  2.47 ± 0.02  -0.06 ± 0.02
C1=CCC=C1.COCCC(=O)O>>CO[C@@H]1C=CC[C@@H]1CCC(=O)O  3.60 ± 0.02  -0.92 ± 0.02
C1=CCC=C1.O=C(O)CCCl>>O=C(CCCl)OC1C=CCC1  1.35 ± 0.04  -0.53 ± 0.03
C1=CCC=C1.O=C(O)CCCl>>O=C(O)[C@@H](CCl)[C@@H]1C=CCC1  2.03 ± 0.03  -0.82 ± 0.03
C1=CCC=C1.O=C(O)CCCl>>O=C(CCCl)OC1CC=CC1  2.15 ± 0.03  -0.54 ± 0.03
C1=CCC=C1.O=C(O)CCCl>>O=C(O)C[C@@H](Cl)[C@H]1C=CCC1  2.36 ± 0.03  -0.91 ± 0.03
C1=CCC=C1.O=C(O)CCCl>>O=C(O)CC(Cl)C1CC=CC1  3.71 ± 0.04  -0.92 ± 0.03
C1=CCC=C1.O=C(O)CC1CC1>>O=C(CC1CC1)OC1CC=CC1  1.62 ± 0.02  -0.52 ± 0.02
C1=CCC=C1.O=C(O)CC1CC1>>O=C(O)[C@@H](C1CC1)[C@@H]1C=CCC1  2.16 ± 0.02  -0.85 ± 0.02
C1=CCC=C1.CP(C)CC(=O)O>>CP(C)CC(=O)OC1CC=CC1  1.59 ± 0.04  -0.50 ± 0.04
C1=CCC=C1.CP(C)CC(=O)O>>CP(C)[C@@H](C(=O)O)[C@@H]1C=CCC1  2.10 ± 0.04  -0.85 ± 0.04
C1=CCC=C1.CP(C)CC(=O)O>>CP(C)CC(=O)[C@@H]1C=C[C@H](O)C1  2.46 ± 0.04  -0.18 ± 0.04
C1=CCC=C1.CP(C)CC(=O)O>>CP(C)CC(O)(O)C1C=C=CC1  4.27 ± 0.04  +2.85 ± 0.09